Substituent effects on [R]C1CO1 with fluoride, calculated (electronic energies, gas phase; relative to the pair in contact; products in contact; lowest routes found; from a machine-learned potential)

R = 4-chlorophenyl: Clc1ccc(C2CO2)cc1.[F-] → C=C([O-])c1ccc(Cl)cc1.F

R,barrier / kJ/mol,reaction energy / kJ/mol
4-fluorophenyl,185 ± 9,-132 ± 3
4-chlorophenyl,180 ± 9,-132 ± 3
cyclobutyl,192 ± 9,-136 ± 2
4-cyanophenyl,160 ± 9,-133 ± 4
formyl,150 ± 9,-136 ± 2